Calculated barriers (gas phase, electronic energies; from a machine-learned potential, ±3 kJ/mol)

reaction, barrier (kJ/mol)
CC(C)=C1OCCC1=N >> C=C(C)C1=C(N)CCO1  139
CC(C)=C1OCCC1=N >> CCOC(C#N)=C(C)C  397